Loss of formaldehyde, calculated barrier and reaction energy (electronic energies, gas phase; products apart, ions in contact; closed-shell steps only; from a machine-learned potential)

(barrier, reaction energy; kcal/mol)
COC(C)(C)C1=COC1 → C=O.CC(C)=C1COC1: 45.0 ± 0.5, 9.0 ± 0.4
COCC(=C=CCl)OC → C=O.COCC#CCCl: 54.6 ± 0.6, 15.3 ± 0.6
CC1(N)ON1CO → C=O.CC1(N)NO1: 47.2 ± 0.5, 19.2 ± 0.5
OC[OH+]CC(F)F → C=O.[OH2+]CC(F)F: 15.3 ± 0.5, -0.2 ± 0.5
C=C=C(C)C(N=C=CS)OC → C=C=C(C)/C=N/C=C/S.C=O: 41.2 ± 0.8, -2.5 ± 0.8
C=COC/C=C/COC → C=CCCOC=C.C=O: 49.1 ± 0.4, 8.6 ± 0.4
COC(C)/C=N/SCN → C/C=C/NSCN.C=O: 54.4 ± 0.6, 16.5 ± 0.6
C=COC(/C=C/P(C)C)CO → C=CO/C=C/CP(C)C.C=O: 47.7 ± 0.8, 20.6 ± 0.8
CC1CCOCNC1 → C=O.CC1CCNC1: 69.1 ± 0.6, 16.9 ± 0.6
C=C(OOC)[C@H]1CC[C@@]1(C)N → C=O.CC(=O)[C@H]1CC[C@@]1(C)N: 17.3 ± 0.8, -58.3 ± 0.8